Calculated reactions, lowest barriers found (gas phase, electronic energies; machine-learned potential, ±2 kcal/mol)

From CSC1ON=C=C1C
  CSC(C)(C#N)C=O   Ea = 4.8 kcal/mol, ΔE -102.4 kcal/mol